Partners for COC(=O)/C=C/F: lowest calculated barriers found (electronic energies, gas phase; relative to separate molecules; machine-learned potential, ±0.6 kcal/mol)

barrier and reaction energy in kcal/mol
acetic acid → COC(O)(/C=C/F)OC(C)=O   18.4   7.5
hydrogen sulfide → CO/C(O)=C/C(F)S   27.3   4.9
methyl vinyl ether → COC1=C[C@H](F)C[C@H](OC)O1   28.5   -15.8
formic acid → COC(=O)CC(F)OC=O   28.7   -16.9
methylamine → CNC(F)CC(=O)OC   34.3   -27.6
ammonia → COC(=O)CC(N)F   39.0   -23.9
phosphine → COC(=O)CC(F)P   49.8   -22.6